Calculated relative energies of isomers, eV (electronic energies, gas phase; best shapes found)

CB1N/C(=C/O)C=NO1  0.00
CB1N/C(=C/O)C=[N+]1[O-]  0.81 ± 0.03
CB(C#[N+][O-])N/C=C/O  1.64 ± 0.03
CB=NC(/C=N\O)=C/O  2.29 ± 0.03
CB1N/C(=C/O)C1N=O  2.80 ± 0.03
CB1N[C@]2(C=O)[C@H]1N2O  3.13 ± 0.03
CB1N/C(=C/[O-])C1[NH+]=O  3.68 ± 0.09